Calculated relative energies of isomers, kcal/mol (electronic energies, gas phase; best shapes found; machine-learned potential, ±0.7 kcal/mol)

CC1=C(CS)COC1O < C[C@@H](C=O)[C@@]1(CO)CS1 < C/C(C=O)=C(/CO)CS < CC(=C/O)/C(=C/O)CS < CC1(/C(=C/O)CS)CO1
0, 5, 8, 12, 25

C=C1S[C@@](C)(OC)[C@@H]1C < C=C(S)C(C)C(=C)OC < CO[C@@]12CC[C@]1(S)[C@@H]2C
0, 4, 20

[N-]=[N+]=N[C@@H]1CCC[C@H]1C(F)(F)F < N=N/N=C1\CCCC1C(F)(F)F < FC(F)(F)C1/C=N\N=N/CCC1
0, 11, 19

CP(C)(=O)[C@@H]1CCC[C@H]1Br < CP1(C)(O)C2CCCC21Br < CP1(C)(O)[C@H]2[C@H](Br)CC[C@H]21
0, 55, 57